Ring closure (ring of 4): 6 computed examples (gas phase, no zero-point energy; closed-shell steps only; machine-learned potential)

(barrier, reaction energy; kcal/mol)
BNC(=C)C(C)O | CC(O)C1=[NH+][BH2-]C1 | 32.6 ± 0.5 | 19.6 ± 0.5
CO/C=C(\C)C(N)=C(C)C | COC1C(C)=C(N)C1(C)C | 33.3 ± 0.7 | 1.9 ± 0.7
C=C(NO)C(=C)/C([SiH3])=C/OC | CO/C=C(\[SiH3])C1=C(NO)CC1 | 41.3 ± 0.8 | 4.9 ± 0.8
CC(=N)C=C(N)N | CC1=CC(N)(N)N1 | 44.4 ± 0.5 | 30.9 ± 0.5
C=CC1=C(CC)CCSC1 | CCC12CC=C1CSCC2 | 47.3 ± 0.7 | 9.5 ± 0.7
C=C(O)/C=C\CO | OCC1C=C(O)C1 | 48.8 ± 0.3 | 7.6 ± 0.3